Calculated start, saddle point and product (electronic energies, gas phase; ±0.6 kcal/mol)

CC(S)OC(=O)COCl → CC=S.O=C(O)COCl

Start (Å)
C 2.35 0.57 0.55
C 0.90 0.49 0.96
S 0.74 -0.50 2.46
O 0.21 -0.12 -0.16
C -1.12 -0.00 -0.15
O -1.76 0.55 0.71
C -1.78 -0.68 -1.32
O -0.84 -0.87 -2.36
Cl -1.61 -1.64 -3.66
H 2.91 1.11 1.32
H 2.77 -0.42 0.44
H 2.43 1.10 -0.39
H 0.45 1.46 1.13
H -0.53 -0.16 2.70
H -2.61 -0.06 -1.65
H -2.18 -1.64 -0.97

Saddle point (Å), 28.1 kcal/mol above the start
C 2.48 0.54 0.63
C 1.07 0.64 1.15
S 0.63 -0.23 2.56
O 0.21 0.02 -0.26
C -1.01 -0.20 -0.11
O -1.68 -0.02 0.96
C -1.82 -0.72 -1.27
O -0.96 -0.86 -2.38
Cl -1.85 -1.48 -3.68
H 3.12 1.04 1.35
H 2.78 -0.50 0.56
H 2.58 1.02 -0.33
H 0.64 1.63 1.05
H -0.98 0.00 1.80
H -2.63 -0.01 -1.47
H -2.25 -1.68 -0.97

Product (Å), 6.5 kcal/mol from the start
C 3.31 0.23 1.69
C 1.86 0.06 1.44
S 0.77 -0.39 2.55
O -0.24 0.27 -0.96
C -1.34 -0.13 -0.69
O -1.74 -0.52 0.52
C -2.48 -0.27 -1.67
O -2.01 0.20 -2.93
Cl -3.25 0.03 -4.06
H 3.60 1.27 1.48
H 3.58 -0.02 2.71
H 3.87 -0.39 0.99
H 1.51 0.27 0.43
H -0.99 -0.44 1.15
H -3.33 0.32 -1.32
H -2.77 -1.32 -1.73

Bond lengths, start to saddle to product (Å; atoms in order): C2-O4 1.44, 1.76, 3.19; S3-H14 1.34, 1.79, 2.25; O6-H14 2.45, 1.09, 0.98